Calculated reactions, lowest barriers found (gas phase, no zero-point energy; products apart; ±0.6 kcal/mol)

reactant: O=C1CC(C(=S)S)CO1
product: O=C1CC(CO)C(=S)S1
barrier: 39.7 kcal/mol
reaction energy: +0.8 kcal/mol

reactant: O=C1CC(C(=S)S)CO1
product: O[C@@]12C[C@@H](CO1)C(=S)S2
barrier: 42.4 kcal/mol
reaction energy: +9.1 kcal/mol

reactant: O=C1CC(C(=S)S)CO1
product: O=C1CC(=C(S)S)CO1
barrier: 60.7 kcal/mol
reaction energy: +6.5 kcal/mol

reactant: O=C1CC(C(=S)S)CO1
product: C=C1OCC=C(S)SO1
barrier: 72.2 kcal/mol
reaction energy: +49.9 kcal/mol

reactant: O=C1CC(C(=S)S)CO1
product: O=C1CCCO1.S=C=S
barrier: 77.8 kcal/mol
reaction energy: -4.4 kcal/mol

reactant: O=C1CC(C(=S)S)CO1
product: OC1=CC(C(=S)S)CO1
barrier: 78.9 kcal/mol
reaction energy: +23.5 kcal/mol

reactant: O=C1CC(C(=S)S)CO1
product: O=CCC(C=O)C(=S)S
barrier: 80.2 kcal/mol
reaction energy: +25.0 kcal/mol